Calculated reactions, lowest barriers found (gas phase, no zero-point energy; reactants and products apart; closed-shell steps only; ±0.8 kcal/mol)

From CSC(=O)CCC(=O)C(F)(F)F
1. CSC1(O)CC=C(C(F)(F)F)O1; ΔE +15 kcal/mol; Ea = 43 kcal/mol
2. CSC1=CCC(O)(C(F)(F)F)O1; ΔE +11 kcal/mol; Ea = 50 kcal/mol
3. CS.O=C=CCC(=O)C(F)(F)F; ΔE +39 kcal/mol; Ea = 69 kcal/mol  (loss of methanethiol)
4. CS/C(O)=C/CC(=O)C(F)(F)F; ΔE +20 kcal/mol; Ea = 75 kcal/mol  ([1,3] hydrogen shift)
5. CSC(=O)C/C=C(\O)C(F)(F)F; ΔE +4 kcal/mol; Ea = 76 kcal/mol  ([1,3] hydrogen shift)

* * *

From C#Cc1ccc(F)cc1.C1=CCC=C1
1. Fc1ccc(C2=C[C@@H]3C=C[C@H]2C3)cc1; ΔE -34 kcal/mol; Ea = 21 kcal/mol  ([4+2] cycloaddition)
2. C#CC1=CC=C(F)C(C2C=CC=C2)C1; ΔE +7 kcal/mol; Ea = 45 kcal/mol  (addition)
3. C#CC1(C2C=CC=C2)C=CC(F)=CC1; ΔE +14 kcal/mol; Ea = 49 kcal/mol  (addition)

* * *

From C[C@@H]1CN=NC(=O)[C@@]1(C)N
1. C=C1C(=O)N=NCC1C.N; ΔE +17 kcal/mol; Ea = 68 kcal/mol  (loss of ammonia)
2. C[C@]1(N)[C@]2(C)CN=N[C@]12O; ΔE +13 kcal/mol; Ea = 69 kcal/mol
3. C[C@@H]1C=NN=C(O)[C@@]1(C)N; ΔE -9 kcal/mol; Ea = 76 kcal/mol  ([1,5] hydrogen shift)
4. CCC/N=N\C(=O)C(C)=N; ΔE +15 kcal/mol; Ea = 105 kcal/mol